Computed reactions, easiest found (gas phase, no zero-point energy; relative to separate molecules; products apart, ions in contact; closed-shell steps only; machine-learned potential)

Reactant: CNC(=C=N)C(C)(Br)C=N
Product: Br.CN/C(C#N)=C(/C)C=N
Barrier: 27.2 ± 0.7 kcal/mol
Reaction energy: -18.9 ± 0.8 kcal/mol

Reactant: CNC(=C=N)C(C)(Br)C=N
Product: C#N.CN/C(C=N)=C(/C)Br
Barrier: 34.3 ± 0.7 kcal/mol
Reaction energy: -2.9 ± 0.7 kcal/mol

Reactant: CNC(=C=N)C(C)(Br)C=N
Product: C/N=C(C#[NH+])/C(C)=C\N.[Br-]
Barrier: 55.6 ± 2.1 kcal/mol
Reaction energy: 30.5 ± 2.2 kcal/mol

* * *

Reactant: CS(=O)(=O)C(N)(C#N)CC(F)F
Product: C=S(=O)(O)C(N)(C#N)CC(F)F
Barrier: 63.7 ± 0.8 kcal/mol
Reaction energy: 45.1 ± 0.8 kcal/mol

Reactant: CS(=O)(=O)C(N)(C#N)CC(F)F
Product: C[NH2+]C(C#N)(CC(F)F)S(=O)[O-]
Barrier: 67.3 ± 0.9 kcal/mol
Reaction energy: 11.0 ± 0.8 kcal/mol

Reactant: CS(=O)(=O)C(N)(C#N)CC(F)F
Product: CS(=O)(=O)C(N)(C#N)/C=C\F.F
Barrier: 75.2 ± 0.8 kcal/mol
Reaction energy: 23.7 ± 0.8 kcal/mol

* * *

Reactant: O[C@@H]1N[C@]1(O)F
Product: F.N=C(O)C=O
Barrier: 28.6 ± 0.5 kcal/mol
Reaction energy: -17.6 ± 0.4 kcal/mol

Reactant: O[C@@H]1N[C@]1(O)F
Product: NC(O)(F)C=O
Barrier: 34.3 ± 0.4 kcal/mol
Reaction energy: -25.9 ± 0.4 kcal/mol

Reactant: O[C@@H]1N[C@]1(O)F
Product: NC(O)C(=O)F
Barrier: 42.8 ± 0.4 kcal/mol
Reaction energy: -31.3 ± 0.4 kcal/mol

Reactant: O[C@@H]1N[C@]1(O)F
Product: O.OC1(F)C=N1
Barrier: 60.0 ± 0.4 kcal/mol
Reaction energy: 21.3 ± 0.4 kcal/mol

Reactant: O[C@@H]1N[C@]1(O)F
Product: O.OC1N=C1F
Barrier: 69.4 ± 0.4 kcal/mol
Reaction energy: 27.7 ± 0.4 kcal/mol

* * *

Reactant: BC[C@@H]1CO[C@H](COC)S1
Product: B/C=C/COC(S)COC
Barrier: 58.3 ± 0.7 kcal/mol
Reaction energy: 15.6 ± 0.7 kcal/mol

Reactant: BC[C@@H]1CO[C@H](COC)S1
Product: B/C=C\COC(S)COC
Barrier: 58.5 ± 0.7 kcal/mol
Reaction energy: 17.8 ± 0.7 kcal/mol

Reactant: BC[C@@H]1CO[C@H](COC)S1
Product: BCC(S)CO/C=C/OC
Barrier: 69.3 ± 0.7 kcal/mol
Reaction energy: 17.8 ± 0.7 kcal/mol

Reactant: BC[C@@H]1CO[C@H](COC)S1
Product: BCC(CO)S/C=C/OC
Barrier: 71.2 ± 0.7 kcal/mol
Reaction energy: 6.4 ± 0.7 kcal/mol

* * *

Reactant: C/C=C(/CS)C(C)(O)S
Product: C/C=C(/CS)C(C)=S.O
Barrier: 38.0 ± 0.6 kcal/mol
Reaction energy: 7.3 ± 0.6 kcal/mol

Reactant: C/C=C(/CS)C(C)(O)S
Product: C/C=C(/CS)C(C)=O.S
Barrier: 40.0 ± 0.6 kcal/mol
Reaction energy: 5.2 ± 0.6 kcal/mol

Reactant: C/C=C(/CS)C(C)(O)S
Product: C=C/C(CS)=C(\C)O.S
Barrier: 47.1 ± 0.6 kcal/mol
Reaction energy: 11.9 ± 0.6 kcal/mol

Reactant: C/C=C(/CS)C(C)(O)S
Product: CC[C@@]1(CS)S[C@]1(C)O
Barrier: 50.7 ± 0.6 kcal/mol
Reaction energy: -8.6 ± 0.6 kcal/mol

Reactant: C/C=C(/CS)C(C)(O)S
Product: C=C(O)/C(=C\C)CS.S
Barrier: 54.4 ± 0.6 kcal/mol
Reaction energy: 15.7 ± 0.6 kcal/mol

Reactant: C/C=C(/CS)C(C)(O)S
Product: CC[C@@]1([C@](C)(O)S)CS1
Barrier: 55.8 ± 0.6 kcal/mol
Reaction energy: -6.7 ± 0.6 kcal/mol

* * *

Reactant: N#CC(N)(Br)CF
Product: Br.N#CC(=N)CF
Barrier: 30.9 ± 0.5 kcal/mol
Reaction energy: 16.1 ± 0.5 kcal/mol

Reactant: N#CC(N)(Br)CF
Product: N#CC(N)(F)CBr
Barrier: 44.1 ± 0.5 kcal/mol
Reaction energy: -3.4 ± 0.5 kcal/mol

Reactant: N#CC(N)(Br)CF
Product: NC(=C=NBr)CF
Barrier: 46.9 ± 2.1 kcal/mol
Reaction energy: 40.1 ± 0.5 kcal/mol

Reactant: N#CC(N)(Br)CF
Product: N=C(Br)CF.[C-]#[NH+]
Barrier: 59.7 ± 0.5 kcal/mol
Reaction energy: 34.9 ± 0.5 kcal/mol

Reactant: N#CC(N)(Br)CF
Product: Br.N#C/C(N)=C\F
Barrier: 76.8 ± 0.5 kcal/mol
Reaction energy: 19.1 ± 0.5 kcal/mol

* * *

Reactant: C=CCC(N)(C#N)c1ccccc1
Product: C=CCC1C=CC=C/C1=C(\N)C#N
Barrier: 45.7 ± 0.9 kcal/mol
Reaction energy: 23.8 ± 0.9 kcal/mol

Reactant: C=CCC(N)(C#N)c1ccccc1
Product: N#C[C@@]1(N)C[C@@H]2C[C@H]3C=C[C@@H]2C=C31
Barrier: 72.5 ± 0.9 kcal/mol
Reaction energy: 58.3 ± 0.9 kcal/mol

* * *

Reactant: C/C=C1/CN1S.CC(O)/C=C/F
Product: CC(O)C1C(C)[C-]2C[N+]2(S)C1F
Barrier: 46.4 ± 2.2 kcal/mol
Reaction energy: 4.0 ± 0.8 kcal/mol

* * *

Reactant: CSC1=NNC1C(=O)CF
Product: CS/C(=C/C(=O)CF)N=N
Barrier: 34.2 ± 0.7 kcal/mol
Reaction energy: 0.5 ± 0.7 kcal/mol

Reactant: CSC1=NNC1C(=O)CF
Product: CSC#N.N=CC(=O)CF
Barrier: 40.7 ± 2.1 kcal/mol
Reaction energy: -15.7 ± 0.7 kcal/mol

Reactant: CSC1=NNC1C(=O)CF
Product: CSC1(C(=O)CF)[CH-][NH+]=N1
Barrier: 46.3 ± 0.7 kcal/mol
Reaction energy: 32.4 ± 0.7 kcal/mol

Reactant: CSC1=NNC1C(=O)CF
Product: CSC1N=[NH+]/C1=C(/[O-])CF
Barrier: 52.6 ± 0.7 kcal/mol
Reaction energy: 18.2 ± 0.7 kcal/mol

Reactant: CSC1=NNC1C(=O)CF
Product: CSC1=[NH+][N-]C1C(=O)CF
Barrier: 69.1 ± 0.7 kcal/mol
Reaction energy: 26.1 ± 0.7 kcal/mol

* * *

Reactant: N[C@@H]1CC=N[C@H]1C(F)=C=S
Product: N[C@@H]1C=CN2[C@H]1[C@]2(F)C=S
Barrier: 42.3 ± 2.1 kcal/mol
Reaction energy: 7.6 ± 0.7 kcal/mol

Reactant: N[C@@H]1CC=N[C@H]1C(F)=C=S
Product: N=CC/C=N\C=C(/F)C=S
Barrier: 52.4 ± 0.7 kcal/mol
Reaction energy: 2.6 ± 0.7 kcal/mol

Reactant: N[C@@H]1CC=N[C@H]1C(F)=C=S
Product: N[C@@H]1C=CN2S[C][C@H](F)[C@@H]12
Barrier: 64.9 ± 0.7 kcal/mol
Reaction energy: 25.2 ± 0.7 kcal/mol

Reactant: N[C@@H]1CC=N[C@H]1C(F)=C=S
Product: F.NC1CC=NC1=C=C=S
Barrier: 71.9 ± 0.7 kcal/mol
Reaction energy: 5.6 ± 0.7 kcal/mol

Reactant: N[C@@H]1CC=N[C@H]1C(F)=C=S
Product: FC1=CSN[C@@H]2CC=N[C@@H]12
Barrier: 81.4 ± 0.8 kcal/mol
Reaction energy: -9.2 ± 0.7 kcal/mol

Reactant: N[C@@H]1CC=N[C@H]1C(F)=C=S
Product: C/C=N\C(C=N)C(F)=C=S
Barrier: 101.4 ± 0.7 kcal/mol
Reaction energy: 17.8 ± 0.7 kcal/mol

* * *

Reactant: C=C1N/C1=C/C.S=C=C1C=CO1
Product: C=C1N=C1[C@@H](C)[C@H]1CC(=C=S)O1
Barrier: 19.3 ± 0.9 kcal/mol
Reaction energy: -40.6 ± 0.8 kcal/mol

* * *

Reactant: C[C@@H](N)C(=S)[C@@](C)(O)Cl
Product: CC(=O)C(=S)C(C)N.Cl
Barrier: 37.7 ± 0.6 kcal/mol
Reaction energy: 9.1 ± 0.6 kcal/mol

Reactant: C[C@@H](N)C(=S)[C@@](C)(O)Cl
Product: C=C(O)C(=S)C(C)N.Cl
Barrier: 45.6 ± 0.7 kcal/mol
Reaction energy: 16.1 ± 0.6 kcal/mol

Reactant: C[C@@H](N)C(=S)[C@@](C)(O)Cl
Product: C/C(N)=C(\S)C(C)(O)Cl
Barrier: 62.8 ± 0.6 kcal/mol
Reaction energy: -3.8 ± 0.6 kcal/mol

Reactant: C[C@@H](N)C(=S)[C@@](C)(O)Cl
Product: C=CC(=S)C(C)(O)Cl.N
Barrier: 66.6 ± 0.6 kcal/mol
Reaction energy: 18.3 ± 0.6 kcal/mol

Reactant: C[C@@H](N)C(=S)[C@@](C)(O)Cl
Product: CC(O)(Cl)[C]S.CC=N
Barrier: 69.8 ± 0.6 kcal/mol
Reaction energy: 69.4 ± 0.6 kcal/mol

Reactant: C[C@@H](N)C(=S)[C@@](C)(O)Cl
Product: C=C(Cl)C(=S)C(C)N.O
Barrier: 79.6 ± 0.7 kcal/mol
Reaction energy: 20.7 ± 0.6 kcal/mol

Reactant: C[C@@H](N)C(=S)[C@@](C)(O)Cl
Product: C.CC(N)C(=S)C(=O)Cl
Barrier: 100.9 ± 0.6 kcal/mol
Reaction energy: 10.8 ± 0.6 kcal/mol